Loss of formaldehyde, calculated barrier and reaction energy (gas phase, no zero-point energy; products apart; closed-shell steps only; from a machine-learned potential)

barrier, reaction energy in kcal/mol
NCN=C=CCO → C=C=NCN.C=O: 64.0 ± 0.5, +19.7 ± 0.5
N#CCc1cccc(CCO)c1 → C=C1C=C(CC#N)C=CC1.C=O: 62.1 ± 0.8, +49.8 ± 0.8
CSc1cccc(CO)c1 → C=O.CSc1ccccc1: 90.8 ± 0.7, +19.8 ± 0.7
CN/C(CO)=C(\C)OC=S → C=O.CN/C=C(\C)OC=S: 98.7 ± 0.7, +20.8 ± 0.7
CO[C@@H](C)[C@@](O)(N=O)OC → C=O.COC(C)/C(O)=N/O: 44.7 ± 0.7, -6.2 ± 0.7
CON1CNC(=O)CC1N → C=O.NC1CC(=O)NCN1: 61.3 ± 2.1, -18.4 ± 0.7
O=C(C=S)CC1CO1 → C=CC(=O)C=S.C=O: 74.8 ± 0.6, +8.3 ± 0.6
COCC(=S)C(O)C#N → C=C(S)C(O)C#N.C=O: 46.9 ± 0.6, +12.0 ± 0.6
C/C=C(Cl)\C=C\CCO → C=CC/C(Cl)=C\C.C=O: 49.4 ± 0.6, +24.7 ± 0.6
OCc1cccc(C(F)(F)F)c1 → C=O.FC(F)(F)c1ccccc1: 92.3 ± 0.9, +19.2 ± 0.8
C=C(C=O)COC → C=C(C)C=O.C=O: 46.7 ± 0.3, +7.5 ± 0.3
COC1=CCC1(Cl)CO → C=O.COC1=C(Cl)CC1: 45.9 ± 0.6, +22.8 ± 0.6
C=C(C)CCC(C)(C)CO → C=C(C)CCC(C)C.C=O: 91.6 ± 0.4, +19.8 ± 0.4
C/N=C(\O)C(O)OC → C=O.CN/C(O)=C/O: 65.4 ± 0.6, +30.8 ± 0.6
COC1=CCC1(Cl)CO → C=O.COC1=CCC1Cl: 97.3 ± 0.6, +23.0 ± 0.6
C/N=C(\O)C(O)OC → C=O.CN/C(O)=C\O: 65.0 ± 0.6, +33.2 ± 0.6